Lowest calculated barriers found (electronic energies, gas phase; products apart; ±2 kJ/mol)

Start: [BH3-]O[N+](=O)/C=C/CCl

| product | reaction energy (kJ/mol) | barrier (kJ/mol) |
|---|---|---|
| BO/[N+]([O-])=C\CCCl | -164 | 80 |
| BON=O.C=CCCl | -139 | 137 |
| [BH3-]O[N+](O)=C=CCCl | 124 | 295 |